Calculated reactions and barriers (gas phase, no zero-point energy; ±1.1 kcal/mol)

FC(F)(F)C(/C=C\[C:2](c1ccco1)=[O:3])[OH:1] → FC(F)(F)[C@H]1C=C[C@@:2](c2ccco2)([OH:3])[O:1]1 (rearrangement): broken O1–H4; formed O1–C2, O3–H4; Ea = 41.2 kcal/mol   ΔE -0.8 kcal/mol

FC(F)(F)C(/C=C\[C:2](c1ccco1)=[O:3])[OH:1] → FC(F)(F)[C@H]1C=C[C@:2](c2ccco2)([OH:3])[O:1]1 (rearrangement): broken O1–H4; formed O1–C2, O3–H4; Ea = 41.7 kcal/mol   ΔE 0.2 kcal/mol

O=C(/C=C\[CH:1](O)C(F)(F)F)[c:2]1cc[cH:3]o1 → O=C1C=C[C@@:1](O)(C(F)(F)F)[C@@H:3]2C=C[C@@H:2]1O2 (rearrangement): broken C1–H4; formed C1–C3, C2–H4; Ea = 92.3 kcal/mol   ΔE 59.8 kcal/mol